Computed reactions, easiest found (gas phase, no zero-point energy; relative to separate molecules; products apart, ions in contact; closed-shell steps only)

product, barrier, reaction energy (kJ/mol)

Reactions of CCCC(O)(CC)CC
CCC=C(CC)CC.O	297 ± 2	60 ± 2
CC.CCCC(=O)CC	364 ± 2	34 ± 2
CCCC(C)(CC)CO	422 ± 2	18 ± 2

Reactions of CCC1(C)C(=S)CC1(C)C
C=C=S.CCC(C)=C(C)C	207 ± 3	119 ± 3
C=C(CC)C(C)(C)CC=S	291 ± 9	26 ± 3
C=C(C)C(C)(C)CC(C)=S	347 ± 3	5 ± 3

Reactions of C=C1C(=S)N(OC)C1(C)S
C=C(C(C)=S)/C(S)=N/OC	124 ± 3	-36 ± 3
C=C1C(S)=NC1(C)S.C=O	185 ± 3	-42 ± 3
C=C=C(C)S.CON=C=S	207 ± 3	146 ± 3
C=C=C(S)N(OC)C(C)=S	252 ± 3	77 ± 3

Reactions of CN/C(C)=C\CCl
C=C/C(C)=[NH+]/C.[Cl-]	48 ± 2	18 ± 2

Reactions of C1=CC2=C(CS2)O1.N#CC(O)CF
OC(=C=N[C@@]12C=CO[C@@H]1CS2)CF	150 ± 4	-1 ± 4
N=C([C@@H](O)CF)[C@@]12C=COC1=CS2	174 ± 4	6 ± 4
OC(=C=NC1CC2=C(CS2)O1)CF	208 ± 4	74 ± 4
N#C[C@@](O)(CF)[C@@H]1C=C2SC[C@H]2O1	215 ± 4	-85 ± 4
O[C@@H](/C=N/[C@]12C=COC1=CS2)CF	225 ± 4	29 ± 4

Reactions of CC1=CN2[SiH2]C12
CC1=C[SiH2]N=C1	76 ± 9	-227 ± 2
CC1=C[N+](=[SiH-])C1	169 ± 2	-48 ± 2
C[C@@H]1C=[N+]2[SiH-][C@@H]12	188 ± 2	67 ± 2